Easiest reactions found, calculated (gas phase, no zero-point energy; products apart)

Start: N#CN1CC1C=O

| product | barrier (kJ/mol) | reaction energy (kJ/mol) | kind |
|---|---|---|---|
| C=[N+](C#N)/C=C/[O-] | 168 ± 2 | 99 ± 2 | ring opening |
| N=C=NCC=C=O | 210 ± 2 | -45 ± 2 |  |
| C1=NCC=CON=1 | 225 ± 2 | 200 ± 2 | [3,3] sigmatropic shift |
| O=C1N[C]N2CC12 | 307 ± 2 | 51 ± 2 |  |

Start: C=C1[C@@H](C)C[C@@]1(C)Cl

| product | barrier (kJ/mol) | reaction energy (kJ/mol) | kind |
|---|---|---|---|
| C=C1C(C)=CC1C.Cl | 217 ± 2 | 86 ± 2 | loss of hydrogen chloride |
| C[C@@]12C[C@@H]1[C@](C)(Cl)C2 | 316 ± 9 | 20 ± 2 |  |

Start: C/C(N)=C(/C=O)CON

| product | barrier (kJ/mol) | reaction energy (kJ/mol) | kind |
|---|---|---|---|
| CC(=N)/C(=C\O)CON | 31 ± 3 | 19 ± 3 | [1,5] hydrogen shift |
| C[C@@]1(N)NOC[C@H]1C=O | 251 ± 3 | -2 ± 3 |  |
| CC(=N)C(C=O)CON | 266 ± 3 | 49 ± 3 | [1,3] hydrogen shift |
| C=C(C=O)C(C)N.N=O | 277 ± 3 | 166 ± 3 |  |